Calculated reactions, lowest barriers found (electronic energies, gas phase; relative to separate molecules; from a machine-learned potential, ±0.8 kcal/mol)

{"reactant": "FC1(F)CNO1.P[C@H]1C2=C[C@H]21", "reactions_kcal_mol": [{"product": "FC1(F)CN[C@@]2(C=C[C@H]2P)O1", "barrier": 19.9, "reaction_energy": -124.7}]}